Calculated reactions, lowest barriers found (gas phase, no zero-point energy; products apart; ±2 kJ/mol)

# NCCN(S)C(=O)Cl

| product | barrier (kJ/mol) | reaction energy (kJ/mol) |
|---|---|---|
| OC1(Cl)NCCN1S | 195 | 21 |
| NC1CN1C(=O)Cl.S | 291 | 84 |
| NCCO/C(Cl)=N/S | 298 | 71 |